Calculated barriers (gas phase, electronic energies; relative to separate molecules; closed-shell steps only; from a machine-learned potential)

reaction, barrier (kcal/mol)
C=C1[C@H]2O[C@@]12C.N=C1C[C@H]2C[C@@H]12>>C[C@@]12O[C@@H]1[C@H]2CNC1=C[C@H]2C[C@@H]12  46 ± 1
CC1=C[C@](C)(O)[C@@H](O)S1>>CC(=S)CC(C)(O)C=O  42 ± 1
CC1=C[C@](C)(O)[C@@H](O)S1>>C/C(S)=C/C(C)(O)C=O  50 ± 1
CC1=C[C@](C)(O)[C@@H](O)S1>>C.CC1=CC(=O)C(O)S1  87 ± 1
C=COCCC(=C)C>>C=CC(=C)C.CC=O  48 ± 1
C=COCCC(=C)C>>C[C@@]12CCO[C@@H](C1)C2  78 ± 1
N=c1[nH]nc(N)c(=N)o1>>N#CN/N=C(/N)C(=N)O  54 ± 1
N=c1[nH]nc(N)c(=N)o1>>N=C=N/N=C(/N)C(=N)O  55 ± 1
N=c1[nH]nc(N)c(=N)o1>>N#C/C(N)=N\NC(=N)O  62 ± 1
N=c1[nH]nc(N)c(=N)o1>>N=c1[nH][nH]c(=N)c(=N)o1  65 ± 1
N=c1[nH]nc(N)c(=N)o1>>N#C/C(N)=N\NC(N)=O  67 ± 1
N=c1[nH]nc(N)c(=N)o1>>N#COC(=N)/C(N)=N\N  80 ± 1
CCC1=NPCCCN1C>>C/C=C1/NPCCCN1C  60 ± 1
CCC1=NPCCCN1C>>CCC/P=N\C(CC)=N\C  77 ± 1
CCC1=NPCCCN1C>>C.CCC1=NCCCP=N1  84 ± 1
CCC1=NPCCCN1C>>C/C=C(\N=P)N(C)CCC  87 ± 1
CCCCC/C(C)=C(/C)F>>C=C(C)C(C)F.C=CCC  62 ± 1
CCCCC/C(C)=C(/C)F>>C=C=C(C)CCCCC.F  70 ± 1
C#CC=C=C(N)CCC>>C=C1C=C1C(=N)CCC  46 ± 1
CCC(O)(O)C(CO)ON>>CCC(=O)C(CO)ON.O  45 ± 1
CCC(O)(O)C(CO)ON>>CCC(=O)O.N.O=CCO  56 ± 2
CCC(O)(O)C(CO)ON>>C=C(ON)C(O)(O)CC.O  74 ± 1
CCC(O)(O)C(CO)ON>>CC/C(O)=C(/CO)ON.O  76 ± 1
CCC(O)(O)C(CO)ON>>C/C=C(\O)C(CO)ON.O  77 ± 1
CCC(O)(O)C(CO)ON>>CC.NOC(CO)C(=O)O  86 ± 1
CCC(O)(O)C(CO)ON>>C=O.CCC(O)(O)CON  107 ± 1
O=C=C=C1C=C2CC(Cl)N12>>O=C=C=C=CC1=NC(Cl)C1  5 ± 1
O=C=C=C1C=C2CC(Cl)N12>>C=C(C=C=C=C=O)/N=C/Cl  31 ± 1
O=C=C=C1C=C2CC(Cl)N12>>C#CCC(Cl)N=C=C=C=O  39 ± 2
COC(=O)C(C)C(C)=O>>C=C1O[C@](O)(OC)[C@H]1C  62 ± 1
COC(=O)C(C)C(C)=O>>COC(=O)/C(C)=C(/C)O  63 ± 1
COC(=O)C(C)C(C)=O>>CO/C(O)=C(\C)C(C)=O  66 ± 1
COC(=O)C(C)C(C)=O>>C=C(O)C(C)C(=O)OC  70 ± 1
COC(=O)C(C)C(C)=O>>CC(=O)C(C)=C=O.CO  72 ± 1
COC(=O)C(C)C(C)=O>>C=CC(=O)OC.CC=O  81 ± 1
COC(=O)C(C)C(C)=O>>C[C@H]1C(=O)OC[C@@]1(C)O  83 ± 1
CC(=O)O[S+](C)C1CO1>>C=C=O.C[S+](O)C1CO1  27 ± 1
CC(=O)O[S+](C)C1CO1>>C=[S+]C1CO1.CC(=O)O  67 ± 1
CC[C@]1(C)CC=C[C@H](C)N1>>C=C/C=C\C.CCC(C)=N  63 ± 1
CC[C@]1(C)CC=C[C@H](C)N1>>C=CCC(C)/N=C(\C)CC  70 ± 1
CC[C@]1(C)CC=C[C@H](C)N1>>C=C/C=C\CC(C)(N)CC  75 ± 1
CC[C@]1(C)CC=C[C@H](C)N1>>C=CCC(C)(CC)/N=C/C  107 ± 1